Calculated reaction path (gas phase, no zero-point energy; ±0.6 kcal/mol)

C[C@H]1SPC[C@]1(N)F → CC1SPCC1=N.F (loss of hydrogen fluoride)

Start (Å)
C -1.0 -1.1 1.5
C 0.2 -0.5 0.8
S 1.2 -1.8 -0.1
P 2.4 -0.4 -1.0
C 1.0 0.8 -1.2
C -0.1 0.6 -0.3
N -1.3 0.3 -1.0
F -0.3 1.8 0.5
H -0.6 -1.8 2.3
H -1.6 -0.3 1.9
H -1.6 -1.7 0.8
H 0.9 -0.0 1.5
H 2.9 0.3 0.2
H 0.7 0.7 -2.3
H 1.4 1.8 -1.2
H -1.5 0.9 -1.7
H -2.1 0.2 -0.3

Saddle point (Å), 40.5 kcal/mol above the start
C 0.5 1.1 -1.7
C -0.4 0.4 -0.7
S -1.3 -1.0 -1.5
P -2.1 -1.7 0.3
C -0.5 -1.2 1.3
C 0.3 -0.3 0.4
N 1.6 -0.3 0.5
F 0.8 1.9 1.0
H 1.3 0.4 -2.1
H -0.1 1.5 -2.5
H 1.0 1.9 -1.2
H -1.1 1.1 -0.3
H -2.8 -0.5 0.7
H 0.0 -2.1 1.6
H -0.8 -0.6 2.2
H 2.0 -0.8 1.3
H 2.0 0.6 0.4

Product (Å), +1.5 kcal/mol from the start
C 0.4 1.0 -1.7
C -0.5 0.3 -0.7
S -1.4 -1.1 -1.5
P -2.2 -1.8 0.3
C -0.6 -1.4 1.2
C 0.1 -0.3 0.5
N 1.3 0.1 0.9
F 2.8 2.2 0.3
H 1.2 0.3 -2.0
H -0.1 1.3 -2.5
H 0.9 1.8 -1.2
H -1.3 1.0 -0.3
H -2.9 -0.7 0.7
H 0.0 -2.3 1.3
H -0.8 -1.1 2.2
H 1.6 -0.4 1.7
H 2.3 1.4 0.5

Changing bonds at start, saddle and product (Å; atoms numbered as listed): C6–F8 1.42, 2.30, 3.65; N7–H17 1.01, 1.04, 1.69; F8–H17 2.53, 1.77, 0.95